O=C(F)Cc1ccccc1 with 6 partners: lowest computed barriers found (gas phase, no zero-point energy; reactants and products apart; from a machine-learned potential)

| partner | products | barrier (kcal/mol) | reaction energy (kcal/mol) |
|---|---|---|---|
| ammonia | F.NC(=O)Cc1ccccc1 | 25.2 ± 0.8 | -7.9 ± 0.8 |
| water | F.O=C(O)Cc1ccccc1 | 31.5 ± 0.8 | -6.1 ± 0.8 |
| methyl hydroperoxide | COOC(O)(F)Cc1ccccc1 | 36.2 ± 0.9 | -11.1 ± 0.9 |
| isoprene | CC1=CC[C@H]2C=CC=C(CC(=O)F)[C@H]2C1 | 38.9 ± 1.1 | -10.0 ± 1.1 |
| formonitrile oxide | O=C(F)C[C@@]12C=C[C@@H](C=C1)[N+]([O-])=C2 | 42.1 ± 2.2 | +12.1 ± 0.9 |
| hydrogen sulfide | OC(F)(S)Cc1ccccc1 | 43.1 ± 0.8 | -2.6 ± 0.8 |